[R]C(O)CS (loss of methanethiol): computed barriers against R (gas phase, electronic energies; products apart; closed-shell steps only; lowest routes found; from a machine-learned potential)

R = phenyl: OC(CS)c1ccccc1 → CS.O=Cc1ccccc1

R,barrier / kcal/mol,reaction energy / kcal/mol
phenyl,89.2 ± 0.7,13.1 ± 0.7
methoxymethyl,92.8 ± 0.5,18.0 ± 0.5
2-furyl,91.2 ± 0.6,14.7 ± 0.6
chloro,92.9 ± 0.3,14.6 ± 0.3
acetyl,95.0 ± 0.5,20.5 ± 0.5
ethyl,91.0 ± 0.4,15.3 ± 0.4
aminomethyl,90.7 ± 0.4,17.6 ± 0.4